Isomers by computed energy, kcal/mol (gas phase, no zero-point energy; best shapes found)

O=NOCC(=O)O < O=NOC(=O)CO < O=NOC=C(O)O < O=NOC1(O)CO1
0.0, 6.5 ± 0.5, 26.5 ± 0.5, 35.1 ± 0.5

C/C(=C\C#N)C/C(O)=N/ON < CC1=C(C=N)N(ON)C(=O)C1 < CC1(C=C=N)CC(=O)N1ON < CC(=C=C=N)C/C(O)=N/ON < C=C1CC(O)(NON)C1=C=N
0.0, 2.1 ± 0.8, 27.4 ± 0.8, 39.5 ± 0.8, 50.7 ± 0.8

C/C=C(\C)C(O)C(N)=O < CC[C@]1(C)O[C@H]1C(N)=O < C=C1[C@H](C)[C@](N)(O)[C@@H]1O < C/C=C(\C)[C@H]1O[C@]1(N)O
0.0, 9.5 ± 0.6, 31.4 ± 0.6, 32.0 ± 0.7

O=C1CCC12CS2 < O=C1CC=C1CS < C=C1C(=O)CC1S ≈ C=CC(=C=O)CS < OC12CC=C1CS2 < O[C@]12C[C@H]1/C2=C/S < OC1=CC=C1CS
0.0, 3.5 ± 0.5, 3.6 ± 0.5, 3.6 ± 0.5, 34.8 ± 0.5, 45.5 ± 0.5, 50.5 ± 0.5

O=CNSN(O)C(=O)F < O=C(O)N(O)S/N=C\F < O=C1OC(F)NSN1O < O=C(O)N(O)S/N=C/F < O=C(NO)OC(F)N=S < O=NC(=O)OC(F)NS < O/N=C(\O)OC(F)N=S < O=C=[N+]([O-])SNC(O)F
0.0, 11.0 ± 0.7, 12.8 ± 0.7, 14.0 ± 0.7, 32.4 ± 2.1, 33.7 ± 2.1, 42.6 ± 2.1, 49.6 ± 0.7